Calculated relative energies of isomers, kcal/mol (gas phase, no zero-point energy; best shapes found; machine-learned potential, ±0.6 kcal/mol)

| isomer | energy |
|---|---|
| C/C(CCC(O)=S)=N\O | 0 |
| C/C(CCC(=O)S)=[NH+]\[O-] | 8 |
| CCC(C)(N=O)C(=O)S | 16 |
| C[C@]1(N=O)CC[C@]1(O)S | 35 |